Isomers by computed energy, kcal/mol (gas phase, no zero-point energy; best shapes found; from a machine-learned potential)

CO[C@H]1CO[C@@H](N)P1O < COC(CO)P(O)C=N < COC1CONCP1O < COC1C[NH+]([O-])CP1O < COCCONCP=O
0.0, 10.4 ± 0.7, 34.7 ± 0.6, 50.0 ± 0.6, 54.1 ± 0.6

BN=CCC < [BH3-][N+]#CCC < CCC1=[NH+][BH2-]1 < [BH3-][NH+]=C=CC
0.0, 17.0 ± 0.4, 28.3 ± 0.4, 41.4 ± 0.4

CN[C@H]1[C@@H](F)N=C(C)[C@@H]1C < C/N=C(/CF)C(C)C(C)=N < CN/C(=C/F)C(C)C(C)=N < CNC(=C/F)/C(C)=C(\C)N < C=C1N[C@](CF)(NC)[C@H]1C
0.0, 15.2 ± 0.7, 16.2 ± 0.7, 18.9 ± 0.7, 27.2 ± 0.7

NC(=O)CC1CCOC1=O < O=C1CC(CCO)C(=O)N1 < O=C1CCCCOC(=O)N1 < N=C(O)CC1CCOC1=O < N=C1C[C@H]2CCO[C@@]2(O)O1 < NC(=O)CC(C=O)CC=O < N/C(O)=C\C1CCOC1=O < NC1(O)CC2=C(OCC2)O1
0.0, 1.4 ± 0.7, 9.2 ± 0.7, 15.0 ± 0.7, 21.2 ± 0.7, 21.9 ± 0.7, 22.9 ± 0.7, 45.5 ± 0.7